Calculated reaction path (gas phase, electronic energies; ±0.6 kcal/mol)

CC1=C2[C]N[C@H](C)[C@@H]12 → C/C=C/C(C)=C=C=N

Reactant (Å):
C -2.725 0.016 0.689
C -1.412 0.679 0.562
C -0.302 1.033 1.159
C 0.770 0.415 1.952
N 1.318 -0.344 1.017
C 0.757 -0.379 -0.389
C 1.852 -0.212 -1.420
C -0.216 0.781 -0.340
H -3.498 0.577 0.165
H -2.675 -0.972 0.230
H -3.009 -0.092 1.733
H 2.012 -1.026 1.282
H 0.270 -1.353 -0.499
H 2.314 0.769 -1.319
H 1.436 -0.300 -2.423
H 2.627 -0.970 -1.309
H -0.055 1.612 -1.015

Transition state (Å), 16 kcal/mol above it:
C -2.771 0.166 0.621
C -1.350 0.563 0.647
C -0.288 0.787 1.352
C 0.829 0.342 2.086
N 1.683 -0.227 1.327
C 0.656 -0.408 -0.599
C 1.691 -0.332 -1.674
C -0.196 0.677 -0.319
H -3.368 0.905 0.088
H -2.871 -0.781 0.090
H -3.158 0.055 1.630
H 2.385 -0.810 1.775
H 0.330 -1.397 -0.298
H 2.061 0.687 -1.781
H 1.276 -0.643 -2.636
H 2.536 -0.981 -1.453
H 0.023 1.632 -0.784

Product (Å), at -48 kcal/mol:
C -1.824 1.317 0.918
C -0.638 0.444 0.609
C 0.058 -0.150 1.575
C 0.682 -0.677 2.545
N 1.393 -1.261 3.385
C 0.683 -0.474 -1.287
C 1.013 -0.617 -2.734
C -0.305 0.295 -0.812
H -1.656 2.325 0.535
H -2.713 0.927 0.419
H -2.009 1.368 1.986
H 1.093 -1.102 4.344
H 1.287 -1.032 -0.577
H 0.354 -0.011 -3.352
H 0.924 -1.657 -3.050
H 2.043 -0.315 -2.927
H -0.921 0.856 -1.507

Changing bonds at start, saddle and product (Å; atoms numbered as listed): C3-C8 1.52, 1.68, 2.45; N5-C6 1.51, 2.19, 4.79